Calculated reactions, lowest barriers found (electronic energies, gas phase; products apart; closed-shell steps only; from a machine-learned potential)

CSC(=O)/N=C(\Br)C1(F)CS1
- C=S.O=C=N[C@@H](Br)[C@]1(F)CS1: reaction energy +95 ± 3 kJ/mol; Ea = 201 ± 3 kJ/mol
- CSC(=O)/N=C(Br)/C(F)=C\S: reaction energy 0 ± 3 kJ/mol; Ea = 216 ± 3 kJ/mol
- CSC(=O)/N=C(\Br)C(F)C=S: reaction energy +18 ± 3 kJ/mol; Ea = 246 ± 3 kJ/mol
- CSC1=NC(Br)=C(F)CSO1: reaction energy +83 ± 3 kJ/mol; Ea = 253 ± 9 kJ/mol
- CSC(=O)NC1(Br)SC=C1F: reaction energy +20 ± 3 kJ/mol; Ea = 288 ± 3 kJ/mol
- CS/C(O)=N/[C@@]1(Br)[C@@H]2S[C@@]21F: reaction energy +190 ± 3 kJ/mol; Ea = 295 ± 3 kJ/mol

---

C[C@@]1(F)S[SiH2]CC[C@H]1F
- CC1=[S+][SiH-]CCC1F.F: reaction energy +226 ± 3 kJ/mol; Ea = 286 ± 3 kJ/mol
- C/C(F)=C(/F)CC[SiH2]S: reaction energy +82 ± 3 kJ/mol; Ea = 314 ± 9 kJ/mol